Calculated reactions, lowest barriers found (gas phase, electronic energies; products apart; closed-shell steps only)

Reactions of CCC1=COCC1NC
  C=N.CCC1=CCOC1   barrier 60.2 ± 0.7 kcal/mol, reaction energy +19.8 ± 0.6 kcal/mol
  CC[C@@]1(C=O)C[C@H]1NC   barrier 62.3 ± 2.1 kcal/mol, reaction energy +3.9 ± 0.6 kcal/mol  ([1,3] shift of a group)
  CCC(=C/OC)/C=N/C   barrier 64.7 ± 0.7 kcal/mol, reaction energy +8.8 ± 0.6 kcal/mol
  CC/C(C=O)=C(/C)NC   barrier 66.7 ± 2.1 kcal/mol, reaction energy -11.3 ± 0.6 kcal/mol
  CC[C@@]12COC[C@@H]1N2C   barrier 81.0 ± 0.6 kcal/mol, reaction energy +13.3 ± 0.6 kcal/mol

Reactions of CP(Cl)C1([SiH3])CCC1
  C=PC1([SiH3])CCC1.Cl   barrier 59.6 ± 0.6 kcal/mol, reaction energy +42.3 ± 0.6 kcal/mol  (loss of hydrogen chloride)
  CP1CCCC1([SiH3])Cl   barrier 60.4 ± 0.6 kcal/mol, reaction energy -2.9 ± 0.6 kcal/mol
  C=C.C=C([SiH3])P(C)Cl   barrier 69.8 ± 2.1 kcal/mol, reaction energy +22.2 ± 0.6 kcal/mol  (retro-[2+2] cycloaddition)